Lowest calculated barriers found (gas phase, no zero-point energy; products apart; machine-learned potential, ±3 kJ/mol)

reaction, barrier, reaction energy (kJ/mol)
CC(=O)OC1(Br)CN/C1=C/O -> CC(=O)O.O=CC1=C(Br)CN1 | 196 | 45
CC(=O)OC1(Br)CN/C1=C/O -> C[C@@]1(O)O[C@]2(Br)CN=C2[C@H]1O | 220 | 84
CC(=O)OC1(Br)CN/C1=C/O -> C=C1O[C@]2(Br)CN[C@]2(CO)O1 | 270 | 48